Computed barriers for different R in [R]C1=CC(=O)NC1=O with methanethiolate (hydrogen transfer between molecules) (gas phase, no zero-point energy; relative to the pair in contact; products in contact; lowest routes found; ±0.8 kcal/mol)

R = methyl: CC1=CC(=O)NC1=O.C[S-] → CC1=CC([O-])=NC1=O.CS

| R | barrier relative to R = H (kcal/mol) | reaction energy (kcal/mol) |
|---|---|---|
| silyl | -0.6 | -5.5 |
| methoxymethyl | -0.3 | -4.7 |
| 4-aminophenyl | -0.2 | -4.4 |
| H | 0.0 | -3.9 |
| cyclopropyl | 0.1 | -3.6 |
| methyl | 0.2 | -3.4 |
| methoxy | 0.5 | -4.4 |
| isopropyl | 0.6 | -4.0 |
| 4-methoxyphenyl | 0.9 | -5.1 |
| acetyl | 7.5 | 1.1 |
(R = H: 1.0 kcal/mol)